Easiest computed reactions found for CSC(=O)CNC(C)=O, by partner (gas phase, no zero-point energy; reactants and products apart; machine-learned potential, ±0.8 kcal/mol)

| partner | products | barrier (kcal/mol) | reaction energy (kcal/mol) |
|---|---|---|---|
| formic acid | CSC(O)(CNC(C)=O)OC=O | 14.4 | +1.8 |
| hydrogen bromide | CC(=O)NCC(=O)Br.CS | 17.7 | +7.2 |
| phosphaethene | CPO/C(=C\NC(C)=O)SC | 24.8 | -20.1 |
| hydrogen fluoride | CSC(=O)CNC(C)(O)F | 24.9 | +2.9 |
| vinyl alcohol | CSC(=O)CNC(C)(O)CC=O | 25.0 | -3.7 |
| hydrazine | CSC(O)(CNC(C)=O)NN | 30.2 | -6.4 |
| water | CSC(O)(O)CNC(C)=O | 36.9 | -2.2 |
| methanol | COC(O)(CNC(C)=O)SC | 38.3 | -5.3 |
| silane | CSC(CNC(C)=O)O[SiH3] | 39.6 | -30.5 |
| pyrrole | CSC(O)(CNC(C)=O)n1cccc1 | 53.1 | -3.1 |